Computed reactions, easiest found (gas phase, no zero-point energy; reactants and products apart; from a machine-learned potential, ±4 kJ/mol)

C=[O+][O-].CC(=O)NCOS(C)(=O)=O
- CC(=O)NCOS1(C)(=O)OCOO1: activation energy 52 kJ/mol, energy change -25 kJ/mol
- C=S(=O)(OCNC(C)=O)OCOO: activation energy 62 kJ/mol, energy change 6 kJ/mol
- C=O.CC(=O)NCOS(=O)(=O)CO: activation energy 102 kJ/mol, energy change -351 kJ/mol